Calculated reactions, lowest barriers found (electronic energies, gas phase; products apart; closed-shell steps only; from a machine-learned potential)

C=C=C1O[C@@H](C)O[C@@H]1N=C

| product | barrier (kcal/mol) | reaction energy (kcal/mol) |
|---|---|---|
| C#N.C=CC1=COC(C)O1 | 43 ± 1 | -12 ± 1 |
| CC1OC#CCC/N=C\O1 | 45 ± 1 | 9 ± 1 |
| C=COC(N=C)C(=O)C=C | 58 ± 1 | -7 ± 1 |
| C=C=C(/C=N\C)OC(C)=O | 66 ± 1 | -12 ± 1 |

C=C(CF)C1(O)CC1

| product | barrier (kcal/mol) | reaction energy (kcal/mol) |
|---|---|---|
| OC1=C(CF)CCC1 | 47 ± 2 | -28 ± 1 |
| C=C/C(O)=C(\C)CF | 59 ± 2 | -13 ± 1 |
| C=C(CF)C(=O)CC | 69 ± 1 | -24 ± 1 |
| CC1(CF)OC12CC2 | 73 ± 1 | 15 ± 1 |

CCC1(CN)CBONC1

| product | barrier (kcal/mol) | reaction energy (kcal/mol) |
|---|---|---|
| BCC(CC)(CN)CN=O | 77 ± 1 | 65 ± 1 |
| C=NOBCC(CC)CN | 106 ± 1 | 11 ± 1 |